Easiest reactions found, calculated (gas phase, no zero-point energy; products apart; closed-shell steps only; from a machine-learned potential)

reaction, barrier, reaction energy (kcal/mol)
COC(CN)C(C)(C)C>>C=O.CC(C)(C)CCN,88.7 ± 2.1,11.2 ± 0.6
COC(CN)C(C)(C)C>>C.C=C(C)C(CN)OC,94.8 ± 2.1,20.4 ± 0.6
COC(CN)C(C)(C)C>>COC(C=N)C(C)(C)C.[H][H],107.6 ± 0.7,29.7 ± 0.6